Calculated reactions (electronic energies, gas phase; from a machine-learned potential, ±0.02 eV)

**SSN1CCCC1**
- [S-]S[NH+]1CCCC1: activation energy 1.36 eV